Retro-[2+2] cycloaddition: 12 computed examples (gas phase, electronic energies; products apart; closed-shell steps only; machine-learned potential)

reaction energy in kJ/mol
- O=C1O[C@]2(C(=O)F)C[C@H]12 → O=C(F)C1=CC1.O=C=O: 10 ± 3
- O=C1NN=C1Cl → N#CCl.N=C=O: -135 ± 2
- CC1(C#CF)CCO1 → C=C(C)C#CF.C=O: 39 ± 2
- O[C@]12CC[C@H]1[C@@H](Cl)O2 → O=CCl.OC1=CCC1: 46 ± 2
- CO[C@]1(C)O[C@H](C)C1=O → CC=O.COC(C)=C=O: 122 ± 2
- OC1COC1=C=C=S → C=CO.O=C=C=C=S: -63 ± 2
- CC[C@H]1OC[C@@H]1C=S → C=O.CC/C=C/C=S: 28 ± 2
- C/C=C1/CCO1 → C=C.CC=C=O: 44 ± 1
- C=C1C(C)(C)NC1(C)O → C=C=C(C)O.CC(C)=N: 117 ± 3
- PSC1(Br)CCO1 → C=C.O=C(Br)SP: -10 ± 2
- CSC1(C)CCC1 → C=C.C=C(C)SC: 85 ± 2
- S=N[C@@H]1O[C@@H](Br)O1 → O=CBr.O=CN=S: -35 ± 9